Calculated reaction energies (gas phase, no zero-point energy; products apart; closed-shell steps only; from a machine-learned potential, ±0.4 kcal/mol)

{"reactant": "CCCN1CNC(C)C1", "reactions_kcal_mol": [{"product": "C=NC(C)CNCCC", "reaction_energy": 8.7}, {"product": "C.CCCN1CC=NC1", "reaction_energy": 13.0, "type": "loss of methane"}, {"product": "C/C=N\\CN(C)CCC", "reaction_energy": 13.8}, {"product": "C=CNCN(C)CCC", "reaction_energy": 16.0}]}
{"reactant": "C[C@]1(O)CC=C[C@H]1O", "reactions_kcal_mol": [{"product": "CC1(O)C=CC=C1.O", "reaction_energy": 15.3, "type": "loss of water"}, {"product": "CC(=O)CC/C=C/O", "reaction_energy": 3.7}, {"product": "C=CCC(O)C(C)=O", "reaction_energy": 4.2}, {"product": "C=C1CC=CC1O.O", "reaction_energy": 17.7, "type": "loss of water"}, {"product": "C[C@]1(O)CC[C@H]2O[C@H]21", "reaction_energy": 12.5}, {"product": "C/C=C\\C(O)C(C)=O", "reaction_energy": 4.4}, {"product": "C=CCC(C)(O)C=O", "reaction_energy": 8.4}]}
{"reactant": "C=C(C)/C=C(\\C)NN", "reactions_kcal_mol": [{"product": "C=C(C)C/C(C)=N/N", "reaction_energy": -9.5, "type": "[1,3] hydrogen shift"}, {"product": "CC1=CC(NN)CC1", "reaction_energy": -11.0}, {"product": "C=C(C)[C@H]1C[C@@H]1NN", "reaction_energy": 13.0}]}